Loss of hydrogen sulfide, calculated barrier and reaction energy (gas phase, no zero-point energy; reactants and products apart; closed-shell steps only; machine-learned potential)

(barrier, reaction energy; kcal/mol)
CC(Cl)c1ncco1.COC(C)(O)S → CC(Cl)c1ncco1.COC(C)=O.S: 15.3 ± 1.0, -7.5 ± 1.0
CC(C)COC(N)(O)S → CC(C)COC(N)=O.S: 19.1 ± 0.6, -14.8 ± 0.6
NC[C@@H](CF)N[C@H](N)S → N/C=N\C(CN)CF.S: 22.8 ± 0.6, 6.0 ± 0.6
C=C(F)[C@@]1(F)NOC[C@@]1(O)S → C=C(F)C1(F)NOCC1=O.S: 51.2 ± 0.8, 10.4 ± 0.8
C[C@@H]1CCCP[C@]1(C)S → CC1=PCCCC1C.S: 54.5 ± 0.6, 18.8 ± 0.6
C=C([C@@H](C)O)[C@@H](C)S → C=CC(=C)C(C)O.S: 60.0 ± 0.6, 20.1 ± 0.6
CC(S)C(=C=S)CSS → C=CC(=C=S)CSS.S: 61.3 ± 2.1, 19.9 ± 0.7
CC(C#N)C(=O)S → CC(=C=O)C#N.S: 63.4 ± 0.5, 28.2 ± 0.5
C#C[C@@]1(C(=C)C)N[C@@H]1S → C#CC1(C(=C)C)C=N1.S: 71.5 ± 0.6, 26.0 ± 0.6
SCCC(Br)NCS → C=CC(Br)NCS.S: 76.5 ± 0.6, 22.5 ± 0.6